Calculated relative energies of isomers, kJ/mol (gas phase, no zero-point energy; best shapes found; machine-learned potential)

| isomer | energy |
|---|---|
| C=CC(O)O | 0 |
| O/C=C/CO | 20 ± 1 |
| C[C@@H]1O[C@H]1O | 42 ± 1 |

---

| isomer | energy |
|---|---|
| CC[C@@H]1C[C@]2(C)C[C@H]1NCO2 | 0 |
| CCC1=CCC(C)(OCN)C1 | 30 ± 3 |
| C/C=C(\C=C(/C)OCN)CC | 95 ± 3 |
| C=CC(CC)CC(=C)OCN | 123 ± 3 |

---

| isomer | energy |
|---|---|
| CC(=O)N[C@@H]1C[C@H](O)N(C)C1 | 0 |
| CC(=O)N/C=C\C(O)N(C)C | 67 ± 3 |
| C=C(O)N/C=C\C(O)N(C)C | 171 ± 3 |

---

| isomer | energy |
|---|---|
| O=C(CCC1CC1)C1CC1 | 0 |
| C=C(C)/C=C/C(O)C1CC1 | 24 ± 2 |
| C=CC/C=C/C(O)C1CC1 | 54 ± 2 |
| OC(/C=C/C1CC1)C1CC1 | 75 ± 2 |

---

| isomer | energy |
|---|---|
| Cc1ccc(C(O)/C=C\S(C)=O)cc1 | 0 |
| Cc1ccc([C-](O)/C=C/[S+](C)O)cc1 | 62 ± 4 |
| Cc1ccc(C(O)/C=[C-]\[S+](C)O)cc1 | 150 ± 4 |

---

| isomer | energy |
|---|---|
| C=C1CN(O)C(C)(Br)N1C | 0 |
| C=CN(O)C(Br)/C(C)=N/C | 66 ± 3 |
| C/N=C(\C)C/[N+]([O-])=C(/C)Br | 76 ± 3 |
| C=C(Br)N(O)C/C(C)=N/C | 97 ± 3 |
| C=C(Br)N(O)/C=C(\C)NC | 108 ± 3 |
| C=C(Br)N(O)/C=C(/C)NC | 109 ± 3 |

---

| isomer | energy |
|---|---|
| NC(=O)C(O)/C=C/S | 0 |
| N=C(O)C(O)/C=C/S | 60 ± 2 |
| N/C(O)=C(O)/C=C/S | 86 ± 2 |

---

| isomer | energy |
|---|---|
| NC(=O)/C=C/CN=C=S | 0 |
| C=CC(SC#N)C(N)=O | 19 ± 3 |
| C=CC1SC(=N)OC1=N | 61 ± 3 |
| C=C/C(SC#N)=C(\N)O | 74 ± 3 |
| C=CC(SC#N)C(=N)O | 78 ± 3 |

---

| isomer | energy |
|---|---|
| C=CC(SC#N)C(C)=O | 0 |
| C=C/C(=C\CO)SC#N | 68 ± 3 |
| S=C=NC/C=C/C1CO1 | 100 ± 3 |
| S=C=NC/C=C\C1CO1 | 103 ± 3 |
| C=C[C@@H](SC#N)[C@H]1CO1 | 119 ± 3 |

---

| isomer | energy |
|---|---|
| O=CCC(=O)/C=C\P | 0 |
| O=CCC(=O)/C=C/P | 4 ± 2 |
| OC(O)CC#CC=P | 102 ± 2 |
| O=CCC(O)=C=CP | 105 ± 2 |
| OC1CC(=C=CP)O1 | 156 ± 2 |